Isomers by computed energy, kcal/mol (gas phase, electronic energies; best shapes found; machine-learned potential, ±0.4 kcal/mol)

O=C1[C@H]2[C@H]3C=C[C@@H]1C[C@H]32  0.0
C=CC1=CC=CCC1=O  2.8
C=CC1C=CC=CC1=O  7.7
C1=CC2=CCOC2C=C1  13.0
C=C/C=C/C=C\C=C=O  26.3
C=C1[C@H]2C(=O)CC=C[C@@H]12  26.7